Calculated reaction path (gas phase, no zero-point energy; machine-learned potential, ±0.8 kcal/mol)

CN/C(S)=C\[C@@H]1N[C@H](F)N1C → C/N=C(S)/C=C\N(C)C(N)F

Reactant (Å):
C -0.4 1.0 2.3
N -1.1 0.1 1.3
C -1.5 0.6 0.1
S -2.6 2.1 0.2
C -1.3 0.1 -1.1
C -0.3 -1.0 -1.4
N 0.0 -2.0 -0.3
C 1.4 -1.6 -0.3
F 1.8 -1.0 0.9
N 1.2 -0.6 -1.4
C 1.6 0.7 -1.3
H -1.1 1.9 2.6
H 0.5 1.5 1.9
H -0.2 0.5 3.2
H -0.5 -0.7 1.2
H -3.2 1.7 1.3
H -1.9 0.4 -1.9
H -0.6 -1.5 -2.3
H -0.1 -3.0 -0.5
H 2.2 -2.3 -0.5
H 1.2 1.2 -0.4
H 2.7 0.7 -1.2
H 1.3 1.3 -2.2

Transition state (Å), 26.8 kcal/mol above it:
C -0.7 1.0 2.2
N -0.9 0.3 0.9
C -1.4 0.9 -0.2
S -2.2 2.4 -0.2
C -1.3 0.2 -1.4
C -0.3 -0.8 -1.5
N 0.0 -2.1 0.1
C 1.3 -1.7 -0.2
F 2.0 -1.1 1.0
N 1.0 -0.7 -1.1
C 1.7 0.7 -1.0
H -1.7 1.0 2.7
H -0.3 2.0 2.1
H -0.0 0.4 2.8
H -0.6 -0.7 0.8
H -2.5 2.4 1.1
H -2.1 0.2 -2.1
H -0.4 -1.6 -2.3
H -0.1 -3.1 0.4
H 2.0 -2.4 -0.5
H 1.3 1.2 -0.2
H 2.7 0.5 -1.0
H 1.4 1.2 -1.9

Product (Å), at -14.9 kcal/mol:
C -1.0 2.5 1.9
N -1.0 1.3 1.1
C -1.4 1.3 -0.1
S -2.1 2.7 -1.0
C -1.4 0.1 -1.0
C -0.5 -0.9 -1.0
N 0.6 -3.3 -0.7
C 1.5 -2.2 -0.4
F 2.1 -2.3 0.8
N 0.7 -1.0 -0.4
C 1.5 0.2 -0.0
H -2.1 2.8 2.1
H -0.6 3.4 1.4
H -0.5 2.3 2.8
H -0.0 -3.5 0.0
H -2.3 3.5 0.0
H -2.2 0.0 -1.7
H -0.8 -1.8 -1.6
H 1.2 -4.2 -0.8
H 2.3 -2.2 -1.1
H 1.3 0.5 1.0
H 2.5 -0.1 -0.1
H 1.2 1.0 -0.7

Bond lengths, start to saddle to product (Å; atoms in order): N2-H15 1.01, 1.08, 4.99; C6-N7 1.49, 2.13, 2.71; N7-H15 2.08, 1.64, 1.01